Calculated reactions and barriers (gas phase, electronic energies; reactants and products apart; machine-learned potential)

reactant: B1CCC[N:2](C=[CH2:1])[N:3]1[CH3:4]
product: B(CCC/[N:2]=C/[CH3:1])[N:3]=[CH2:4]
bonds: broken N2–N3, C4–H5; formed C1–H5
barrier: 52.3 ± 0.6 kcal/mol
reaction energy: -2.2 ± 0.6 kcal/mol

reactant: CN1B[CH2:2]CCN1C=[CH2:1]
product: CN1[BH-]=[CH:2]CC/[N+]1=C/[CH3:1]
bonds: broken C2–H3; formed C1–H3
barrier: 61.2 ± 0.6 kcal/mol
reaction energy: 44.2 ± 0.6 kcal/mol

reactant: C(=[CH2:1])[N:2]1CCC[BH:3][N:4]1[CH3:5]
product: C(/[CH3:1])=[N+:2]1/CCC[BH-:3]1[N:4]=[CH2:5]
bonds: broken N2–N4, C5–H6; formed C1–H6, N2–B3
barrier: 62.0 ± 0.6 kcal/mol
reaction energy: -11.2 ± 0.6 kcal/mol

reactant: C=C[N:1]1CCC[BH:2][N:3]1C
product: C=C[N:1]1CCC[B:2]1[NH:3]C
bonds: broken N1–N3, B2–H4; formed N1–B2, N3–H4
barrier: 100.9 ± 0.8 kcal/mol
reaction energy: -51.8 ± 0.6 kcal/mol

* * *

reactant: C[N:1]1[C@@H:2]2[C@H:3](N)[C@:4]12O
product: C/[N:1]=[C:4](O)/[CH:2]=[CH:3]/N
bonds: broken N1–C2, C3–C4
barrier: 16.0 ± 0.5 kcal/mol
reaction energy: -64.4 ± 0.5 kcal/mol

reactant: C[N:1]1[C@@H:2]2[C@H](N)[C@:3]12O
product: C/[N:1]=[CH:2]/C(N)[C:3]O
bonds: broken N1–C3, C2–C3
barrier: 25.3 ± 0.5 kcal/mol
reaction energy: -11.1 ± 0.5 kcal/mol

* * *

reactant: NC1(N)COC=C[C:1]1([OH:2])[Cl:3]
product: NC1(N)COC=C[C:1]1=[O:2].[ClH:3]
bonds: broken C1–Cl3, O2–H4; formed Cl3–H4
barrier: 24.1 ± 0.7 kcal/mol
reaction energy: 5.6 ± 0.7 kcal/mol

reactant: N[C:1]1(N)[CH2:2][O:3]C=C[C:4]1(O)Cl
product: N[C:1](N)=[CH2:2].O/[C:4](Cl)=C/C=[O:3]
bonds: broken C1–C4, C2–O3
barrier: 59.9 ± 0.7 kcal/mol
reaction energy: 25.6 ± 0.7 kcal/mol

reactant: N[C:1]1([NH2:2])CO[CH:3]=C[C:4]1(O)Cl
product: N[C:1](CO[CH2:3]/C=[C:4](/O)Cl)=[NH:2]
bonds: broken C1–C4, N2–H5; formed C3–H5
barrier: 79.3 ± 0.7 kcal/mol
reaction energy: 17.4 ± 0.7 kcal/mol

* * *

reactant: CN(C)C[C:3]#[CH:2].S=C1CCP1[OH:1]
product: CN(C)C[C:3]([O:1]P1CCC1=S)=[CH2:2]
bonds: broken O1–H4; formed O1–C3, H4–C2
barrier: 47.1 ± 0.8 kcal/mol
reaction energy: -30.2 ± 0.8 kcal/mol

reactant: CN(C)C[C:3]#[CH:2].S=C1CCP1[OH:1]
product: CN(C)C/[CH:3]=[CH:2]/[O:1]P1CCC1=S
bonds: broken O1–H4; formed O1–C2, H4–C3
barrier: 52.7 ± 0.8 kcal/mol
reaction energy: -26.6 ± 0.8 kcal/mol

* * *

reactant: CCC[C@H:1]([OH:2])[O:3][C@@H:4](O)[Cl:5]
product: CCC[CH:1]=[O:2].O[CH:4]=[O:3].[ClH:5]
bonds: broken C1–O3, O2–H6, C4–Cl5; formed Cl5–H6
barrier: 17.4 ± 0.7 kcal/mol
reaction energy: 8.6 ± 0.6 kcal/mol

reactant: CCC[C@H](O)O[C@@H:1]([OH:2])[Cl:3]
product: CCCC(O)O[CH:1]=[O:2].[ClH:3]
bonds: broken C1–Cl3, O2–H4; formed Cl3–H4
barrier: 18.8 ± 0.6 kcal/mol
reaction energy: -1.6 ± 0.6 kcal/mol

reactant: CCC[C@H:1]([OH:2])[O:3][C@@H](O)Cl
product: CCC[CH:1]=[O:2].OC(Cl)[OH:3]
bonds: broken C1–O3, O2–H4; formed O3–H4
barrier: 48.8 ± 0.6 kcal/mol
reaction energy: 12.6 ± 0.6 kcal/mol

reactant: CCC[C@H](O)[O:1][C@H:2](Cl)[OH:3]
product: CCCC(O)[OH:1].Cl[CH:2]=[O:3]
bonds: broken O1–C2, O3–H4; formed O1–H4
barrier: 49.0 ± 0.6 kcal/mol
reaction energy: 8.6 ± 0.6 kcal/mol

reactant: CC[CH2:1][C@@H:2](O[C@@H](O)Cl)[OH:3]
product: CC/[CH:1]=[CH:2]\OC(O)Cl.[OH2:3]
bonds: broken C1–H4, C2–O3; formed O3–H4
barrier: 75.0 ± 0.6 kcal/mol
reaction energy: 20.0 ± 0.6 kcal/mol

* * *

reactant: CC(N[B:2](C)C[SH:3])=[CH2:1]
product: CC(=[NH+][B-:2]1(C)C[S:3]1)[CH3:1]
bonds: broken S3–H4; formed C1–H4, B2–S3
barrier: 35.0 ± 0.6 kcal/mol
reaction energy: 5.4 ± 0.6 kcal/mol

reactant: C=C(C)N[B:1](C)[CH2:2][SH:3]
product: C=C(C)N[B:1](C)[S:3][CH3:2]
bonds: broken B1–C2, S3–H4; formed B1–S3, C2–H4
barrier: 50.8 ± 0.6 kcal/mol
reaction energy: -14.9 ± 0.6 kcal/mol

reactant: CB(C[SH:3])N[C:2](C)=[CH2:1]
product: CB1C[S:3][CH2:1][CH:2](C)N1
bonds: broken S3–H4; formed C1–S3, C2–H4
barrier: 59.6 ± 2.1 kcal/mol
reaction energy: -18.1 ± 0.6 kcal/mol

reactant: C=[C:1]([CH3:2])[NH:3]B(C)CS
product: C=[C:1]=[N:3]B(C)CS.[CH4:2]
bonds: broken C1–C2, N3–H4; formed C2–H4
barrier: 109.5 ± 0.6 kcal/mol
reaction energy: 30.2 ± 0.6 kcal/mol

* * *

reactant: [NH+]#[C:1]N(CB(O)O)[B-:2](F)(F)[F:3]
product: N=[C:1](N(CB(O)O)[B:2](F)F)[F:3]
bonds: broken B2–F3; formed C1–F3
barrier: 34.5 ± 0.8 kcal/mol
reaction energy: 11.5 ± 0.8 kcal/mol

reactant: OB(CN([B-](F)(F)F)[C:1]#[NH+:2])[OH:3]
product: OB1C[N+]([B-](F)(F)F)=[C:1]([NH2:2])[O:3]1
bonds: broken O3–H4; formed C1–O3, N2–H4
barrier: 52.6 ± 0.8 kcal/mol
reaction energy: -28.9 ± 0.8 kcal/mol

reactant: [NH+]#[C:2][N:1](CB(O)[OH:3])[B-](F)(F)F
product: N=[C:2]1[NH+:1]([B-](F)(F)F)CB(O)[O:3]1
bonds: broken O3–H4; formed N1–H4, C2–O3
barrier: 70.4 ± 0.8 kcal/mol
reaction energy: -10.4 ± 0.8 kcal/mol

reactant: [NH+]#C[N:2]([CH2:1]B(O)O)[B-:3](F)(F)[F:4]
product: N=C=[N:2][B:3](F)F.OB(O)[CH2:1][F:4]
bonds: broken C1–N2, B3–F4; formed C1–F4
barrier: 77.3 ± 0.8 kcal/mol
reaction energy: 34.9 ± 0.8 kcal/mol

reactant: [NH+]#C[N:2]([B-](F)(F)F)[CH2:1]B(O)[OH:3]
product: OB1[CH2:1][O:3]1.[NH+]#C[NH:2][B-](F)(F)F
bonds: broken C1–N2, O3–H4; formed C1–O3, N2–H4
barrier: 83.6 ± 0.8 kcal/mol
reaction energy: 64.1 ± 0.8 kcal/mol

reactant: OB(O)C[N:1](C#[NH+:2])[B-](F)(F)F
product: OB(O)C[NH+:1](C#[N:2])[B-](F)(F)F
bonds: broken N2–H3; formed N1–H3
barrier: 83.9 ± 0.8 kcal/mol
reaction energy: 5.2 ± 0.8 kcal/mol

* * *

reactant: N=N[C:1]1=NC(O)=C[CH2:2]1
product: N=N[CH:1]1N=C(O)C=[CH:2]1
bonds: broken C2–H3; formed C1–H3
barrier: 29.1 ± 0.6 kcal/mol
reaction energy: -1.9 ± 0.6 kcal/mol

reactant: N=NC1=NC(O)=[CH:1][CH2:2]1
product: N=NC1=[CH:2][CH2:1]C(O)=N1
bonds: broken C2–H3; formed C1–H3
barrier: 30.7 ± 0.6 kcal/mol
reaction energy: -4.5 ± 0.6 kcal/mol

reactant: N=NC1=[N:1]C([OH:2])=CC1
product: N=NC1=[NH+:1]C([O-:2])=CC1
bonds: broken O2–H3; formed N1–H3
barrier: 52.9 ± 0.6 kcal/mol
reaction energy: 16.1 ± 2.1 kcal/mol

reactant: N=NC1=NC([OH:1])=[CH:2]C1
product: N=NC1=NC(=[O:1])[CH2:2]C1
bonds: broken O1–H3; formed C2–H3
barrier: 66.0 ± 0.6 kcal/mol
reaction energy: -10.7 ± 0.6 kcal/mol

reactant: OC1=[CH:2]CC(N=[NH:1])=N1
product: OC1=NC2=N[NH:1][CH:2]1C2
bonds: formed N1–C2
barrier: 77.5 ± 2.1 kcal/mol
reaction energy: 60.4 ± 2.1 kcal/mol